Easiest computed reactions found for CC1=CC(=O)C=CC1=O, by partner (electronic energies, gas phase; reactants and products apart; machine-learned potential)

diazomethane: CC1=CC(=O)[C@H]2N=NC[C@H]2C1=O, barrier 9 ± 1 kcal/mol, ΔE -29 ± 1 kcal/mol
cyclopentadiene: C[C@]12C(=O)C=CC(=O)[C@H]1[C@H]1C=C[C@@H]2C1, barrier 13 ± 1 kcal/mol, ΔE -22 ± 1 kcal/mol
furan: CC1=CC(=O)[C@H]2[C@@H](C1=O)[C@H]1C=C[C@@H]2O1, barrier 16 ± 1 kcal/mol, ΔE -9 ± 1 kcal/mol
phosphaethene: C=C1C(=O)C=CC(=O)C1CP, barrier 19 ± 1 kcal/mol, ΔE -17 ± 1 kcal/mol
performic acid: C[C@]12O[C@H]1C(=O)C=CC2=O.O=CO, barrier 21 ± 1 kcal/mol, ΔE -44 ± 1 kcal/mol
hydrogen chloride: CC1=CC(=O)C=CC1(O)Cl, barrier 26 ± 1 kcal/mol, ΔE -3 ± 1 kcal/mol
hydrazine: CC1=CC(=O)C=CC1(O)NN, barrier 33 ± 1 kcal/mol, ΔE -9 ± 1 kcal/mol
methanethiol: CSC1(O)C=CC(=O)C=C1C, barrier 34 ± 2 kcal/mol, ΔE -8 ± 1 kcal/mol
phenol: C[C@]1([C@@H]2C=CC=CC2=O)CC(=O)C=CC1=O, barrier 35 ± 1 kcal/mol, ΔE 4 ± 1 kcal/mol
methanol: COC1(O)C=CC(=O)C(C)=C1, barrier 36 ± 1 kcal/mol, ΔE -5 ± 1 kcal/mol
ethanol: CCOC1(O)C=CC(=O)C=C1C, barrier 36 ± 1 kcal/mol, ΔE -5 ± 1 kcal/mol